Calculated relative energies of isomers, kcal/mol (electronic energies, gas phase; best shapes found; from a machine-learned potential)

CC1(C)C[C@H]2CC(=O)[C@@H](C1)O2 < CC1(C)C=CCC(=O)C(O)C1 < CC1(C)C=CC(=O)CC(O)C1 < C=C(O)C1CC(C)(C)C=CO1 < CC1(C)C[C@H]2[OH+][C@H](C=C2[O-])C1
0, 8 ± 1, 10 ± 1, 20 ± 1, 66 ± 1

C/N=C1\CCCC(C)=C1F < C=CC/C(C)=C(F)\C=N\C < C/N=C/[C@]1(F)[C@@H]2CC[C@@]21C < CN=C=C(F)C1(C)CCC1 < C[NH+]1[C-]=C(F)C2(CCC2)C1
0, 24 ± 1, 39 ± 1, 42 ± 1, 73 ± 1

O=C1SC12C=CC=N2 < S=C1OC2C=CN=C12 < S=C1OC2=CC=NC12 < O=C/C=C\N=C=C=S < S=C1OC2=C1N=CC2 < S=C1O[C@H]2[C@@H]3C=N[C@@]132
0, 33 ± 1, 37 ± 1, 41 ± 2, 49 ± 1, 69 ± 1

C/C=C(\C=O)C(C)C < C=C(CC)C(C)C=O < C/C=C1\COCC1C < C=C(C)/C(=C/C)CO < CC[C@]12CO[C@H]1[C@H]2C
0, 3 ± 1, 5 ± 1, 12 ± 1, 35 ± 1

CC[C@H]1NC=N[C@H]1C#N < CC[C@H]1N[C]N[C@H]1C#N < CCC1NC=[NH+][C-]1C#N < C/C=C/N/C=N\C=C=N
0, 23 ± 1, 33 ± 1, 46 ± 1

CC/C(Cl)=C(/Cl)Br ≈ CCC(Br)=C(Cl)Cl < ClC(Cl)C1(Br)CC1
0, 0, 7 ± 1